Easiest reactions found, calculated (gas phase, electronic energies; reactants and products apart; closed-shell steps only)

Start: CP(F)CSN

| product | barrier (kcal/mol) | reaction energy (kcal/mol) | kind |
|---|---|---|---|
| CP(F)C=S.N | 49.9 ± 0.4 | +11.2 ± 0.4 | loss of ammonia |
| C/P=C/SN.F | 64.0 ± 0.4 | +35.5 ± 0.4 | loss of hydrogen fluoride |
| CP(CF)SN | 65.7 ± 0.4 | +18.3 ± 0.4 |  |
| C=PCSN.F | 67.0 ± 0.4 | +41.8 ± 0.4 | loss of hydrogen fluoride |


Start: C=CC(=C)OC.CSC1=CC1

| product | barrier (kcal/mol) | reaction energy (kcal/mol) | kind |
|---|---|---|---|
| COC1=CC[C@]2(SC)C[C@@H]2C1 | 15.2 ± 0.8 | -67.5 ± 0.8 | [4+2] cycloaddition |
| CO/C(C)=C/CCSC1=CC1 | 53.1 ± 2.1 | -22.2 ± 0.8 | addition |


Start: CC(=O)OC1=CC1.O

| product | barrier (kcal/mol) | reaction energy (kcal/mol) | kind |
|---|---|---|---|
| CC(=O)O.OC1=CC1 | 39.1 ± 0.3 | -3.3 ± 0.3 |  |
| CC(=O)OC1(O)CC1 | 44.4 ± 0.3 | -47.7 ± 0.3 | addition |
| CC(=O)O[C@H]1C[C@@H]1O | 47.6 ± 0.3 | -39.9 ± 0.3 | addition |


Start: C1=C(c2ccncc2)C1.Cl

| product | barrier (kcal/mol) | reaction energy (kcal/mol) | kind |
|---|---|---|---|
| ClC1C=C(C2=CC2)C=CN1 | 10.9 ± 0.7 | +5.7 ± 0.7 | addition |
| Cl[C@H]1C[C@@H]1c1ccncc1 | 39.4 ± 0.7 | -37.6 ± 0.7 | addition |
| ClC1C/C1=C1\C=CN=CC1 | 40.6 ± 0.7 | +0.8 ± 0.7 | addition |
| ClC1(C2=CC2)C=CN=CC1 | 47.9 ± 0.8 | +18.6 ± 0.7 | addition |
| ClC1CC(C2=CC2)=CC=N1 | 49.5 ± 0.7 | +11.4 ± 0.7 | addition |
| ClC1CN=CC=C1C1=CC1 | 55.2 ± 0.7 | +13.9 ± 0.7 | addition |


Start: C=C(Cl)C1(F)CCC1

| product | barrier (kcal/mol) | reaction energy (kcal/mol) | kind |
|---|---|---|---|
| C=C(Cl)C1=CCC1.F | 64.7 ± 0.6 | +14.4 ± 0.6 | loss of hydrogen fluoride |
| C#CC1(F)CCC1.Cl | 75.0 ± 0.6 | +32.8 ± 0.6 | loss of hydrogen chloride |
| C=C1CCCC1(F)Cl | 81.6 ± 0.6 | -19.6 ± 0.6 |  |


Start: C=C(C)C1/C(=N\C)N1C

| product | barrier (kcal/mol) | reaction energy (kcal/mol) | kind |
|---|---|---|---|
| C=N/C(C=C(C)C)=N/C | 41.3 ± 0.7 | -23.7 ± 0.6 |  |
| C=N/C(CC(=C)C)=N\C | 43.3 ± 2.1 | -21.1 ± 0.6 |  |
| C=C(C)[C-]1/C(=N\C)[NH+]1C | 57.9 ± 0.6 | +31.7 ± 0.6 | [1,2] hydrogen shift |
| C=C(C)C1=C(NC)N1C | 99.4 ± 0.6 | +28.0 ± 0.6 | [1,3] hydrogen shift |


Start: BrC1=CC1.C1=CCC=C1

| product | barrier (kcal/mol) | reaction energy (kcal/mol) | kind |
|---|---|---|---|
| Br[C@]12C[C@H]1[C@H]1C=C[C@@H]2C1 | 8.4 ± 0.6 | -49.2 ± 0.6 | [4+2] cycloaddition |
| Br[C@H]1C[C@@H]1C1C=CC=C1 | 21.9 ± 0.6 | -50.9 ± 0.6 | addition |
| BrC1(C2C=CC=C2)CC1 | 22.2 ± 0.6 | -52.0 ± 0.6 | addition |
| BrC1=C[C@H]1[C@H]1C=CCC1 | 51.6 ± 0.7 | -21.5 ± 0.6 | addition |
| BrC1=C[C@H]1[C@@H]1C=CCC1 | 52.1 ± 0.6 | -21.2 ± 0.6 | addition |


Start: C#N.OC1=CC1

| product | barrier (kcal/mol) | reaction energy (kcal/mol) | kind |
|---|---|---|---|
| N=CC1CC1=O | 21.5 ± 0.4 | -33.2 ± 0.4 | addition |
| N=CC1C=C1O | 25.9 ± 0.4 | -12.2 ± 0.4 | addition |
| C=NC1C=C1O | 38.7 ± 0.5 | -6.2 ± 0.4 | addition |
| C=NC1(O)C=C1 | 40.7 ± 0.4 | -8.5 ± 0.4 | addition |


Start: C=CO.NC(=O)C1=CC1

| product | barrier (kcal/mol) | reaction energy (kcal/mol) | kind |
|---|---|---|---|
| NC(=O)[C@H]1C[C@@H]1CC=O | 14.3 ± 0.6 | -61.5 ± 0.6 | addition |
| NC(=O)C1(CC=O)CC1 | 15.1 ± 0.6 | -60.9 ± 0.6 | addition |
| NC(O)(CC=O)C1=CC1 | 23.7 ± 0.6 | -6.2 ± 0.6 | addition |


Start: CN(O)CC(F)(F)C=O

| product | barrier (kcal/mol) | reaction energy (kcal/mol) | kind |
|---|---|---|---|
| CN1CC(F)(F)C(O)O1 | 39.1 ± 0.6 | -10.3 ± 0.6 |  |
| C/N=C/C(F)(F)C=O.O | 59.9 ± 0.6 | -20.8 ± 0.6 | loss of water |
| C=NCC(F)(F)C=O.O | 60.8 ± 0.6 | -21.3 ± 0.6 | loss of water |
| CN(O)/C=C(/F)C=O.F | 68.8 ± 0.6 | +11.9 ± 0.6 | loss of hydrogen fluoride |
| CN(O)CC(F)=C=O.F | 90.1 ± 0.7 | +29.5 ± 0.6 | loss of hydrogen fluoride |


Start: C=[N+](C)[O-].Clc1ccc(C2=CC2)cc1

| product | barrier (kcal/mol) | reaction energy (kcal/mol) | kind |
|---|---|---|---|
| CN1C[C@H]2C=C(C3=CC3)C=C[C@@]2(Cl)O1 | 27.1 ± 1.0 | -2.1 ± 1.0 | cycloaddition |
| CN(O)Cc1cc(Cl)ccc1C1=CC1 | 39.2 ± 1.0 | -21.4 ± 1.0 | addition |


Start: CCO[Si@H]1C[C@@H]1C

| product | barrier (kcal/mol) | reaction energy (kcal/mol) | kind |
|---|---|---|---|
| C/C=[O+]/[SiH-]C(C)C | 56.5 ± 0.5 | +38.6 ± 0.5 |  |
| C=C(C)[SiH2]OCC | 63.4 ± 0.5 | -12.4 ± 0.5 |  |
| C/C=[Si](/C)OCC | 64.6 ± 2.1 | -1.4 ± 0.5 |  |
| C=C.C[C@H]1C[Si@@H]1O | 67.9 ± 0.5 | +15.9 ± 0.5 | loss of ethylene |